Isomers by computed energy, kcal/mol (electronic energies, gas phase; best shapes found; machine-learned potential, ±0.7 kcal/mol)

| isomer | energy |
|---|---|
| C[C@@H]1CS[C@H]2C=CO[C@H]2O1 | 0 |
| CC1CSC(CC=O)=CO1 | 1 |
| CC1CSC(/C=C/O)=CO1 | 6 |
| C/C=C/SC(C=O)CC=O | 7 |
| C/C=C\SC(C=O)CC=O | 9 |
| C=CCSC(C=O)CC=O | 11 |
| C=CCS/C(=C\O)CC=O | 13 |
| C=C(C)O/C=C(\S)CC=O | 20 |
| C[C@@]12CS[C@]1(CC=O)CO2 | 20 |
| C=C(C)OCC(=S)CC=O | 20 |

| isomer | energy |
|---|---|
| C[C@@H]1C[C@H](C)[Si@H](C)C1 | 0 |
| C[C@@H]1C[C@@H](C)[Si@H](C)C1 | 0 |
| C=CCC(C)C[SiH2]C | 24 |

| isomer | energy |
|---|---|
| CCC1=NC=C(N)C(=O)C1Br | 0 |
| CCC1=C(Br)C(=O)C(N)C=N1 | 7 |
| C/C=C1/N=CC(N)C(O)=C1Br | 16 |
| CCC1=N[C@@H]2N[C@@H]2C(=O)[C@H]1Br | 22 |
| CCC1=C(Br)C(=O)C(N)[C]N1 | 43 |

| isomer | energy |
|---|---|
| C/C=N\N=C/[SiH3] | 0 |
| C[C@@H]1N=N[C@H]1[SiH3] | 11 |
| C[C@@H]1NN2[SiH2][C@@H]12 | 26 |
| CC1[CH-][N+]([SiH3])=N1 | 26 |
| CC1N=[NH+][C-]1[SiH3] | 30 |